Isomers, calculated energies in kJ/mol (gas phase, no zero-point energy; best shapes found; machine-learned potential)

isomer,energy
C/C=C(/[SiH2]N)C(=O)Cl,0
C=C/C([SiH2]N)=C(\O)Cl,74 ± 2
CC1OC(Cl)=C1[SiH2]N,113 ± 2

---

isomer,energy
C[SiH2]N(C)C1=CCNC1,0
C=C=C(CN)N(C)[SiH2]C,99 ± 3
C=CC1(N(C)[SiH2]C)CN1,101 ± 3

---

isomer,energy
C=C(N)BSC(C)(C)C,0
CC(=N)BSC(C)(C)C,6 ± 3
CC(C)(C)SB1CC1N,86 ± 3
[CH-]=C([NH3+])BSC(C)(C)C,258 ± 3

---

isomer,energy
C=C=C=C=CCSCC,0
CC#CC1=CC1SCC,43 ± 3
CC=C=C1C=C1SCC,64 ± 3

---

isomer,energy
FC(NP1CO1)[SiH2]Cl,0
FC([SiH3])(Cl)NP1CO1,157 ± 2
OC/P=N/C(F)([SiH3])Cl,204 ± 2

---

isomer,energy
C=C([BH2-][OH+]C)C(=C)OC,0
COC1(/C(C)=[O+]/C)[BH2-]C1,29 ± 3
CO[C@H](C)[C@@]1(OC)BC1,110 ± 3

---

isomer,energy
C=NCCC(O)OC,0
COC1CCN(C)O1,108 ± 2
CON(C)CCC=O,127 ± 2
CO[C-]1CC[NH+](C)O1,401 ± 2

---

isomer,energy
S=C1C=NOCCC1=S,0
N#CC(=[SH+])C(=S)CC[O-],46 ± 9
S=C1CCON=C=C1S,80 ± 3

---

isomer,energy
C/C=N/[C@]1(N=C=O)C[C@@H]1F,0
C/C=N\[C@]1(N=C=O)C[C@@H]1F,16 ± 3
CC(/N=C/C=C/F)OC#N,39 ± 3
C[C@H](/N=C1/C[C@@H]1F)OC#N,155 ± 3

---

isomer,energy
O=C1/N=C\O/N=C(\O)OC1=S,0
O=C1C(=S)OC(=O)N2OCN12,61 ± 3
O=C1N=[N+](C[O-])C(=O)C(=S)O1,71 ± 9
C=[N+]1C(=O)C(=S)OC(=O)N1[O-],103 ± 9